Loss of hydrogen fluoride: 11 computed examples (gas phase, no zero-point energy; products apart, ions in contact; closed-shell steps only; from a machine-learned potential, ±0.6 kcal/mol)

reaction energy, barrier in kcal/mol
C=C(O)O[C@@](O)(F)[C@H](C)Cl>>C=C(O)OC(=O)C(C)Cl.F  +2  41
CC([O-])(F)F>>C=C([O-])F.F  +2  12
CSC(C)(C)F>>C=C(C)SC.F  +15  53
CC(F)ON(C)C(C)C>>C=CON(C)C(C)C.F  +23  53
C[C@@]1([C@](N)(F)P)C=C1O>>CC1(C(=N)P)C=C1O.F  +12  43
CN1CC(O)(F)O1>>CN1CC(=O)O1.F  -3  31
C[C@@H](F)O/C(=C(\O)F)[C@@H](C)[SiH3]>>C[C@@H](F)OC(=C=O)[C@@H](C)[SiH3].F  +16  55
CSC(C)(F)C1=NC1>>C=C(SC)C1=NC1.F  +11  56
CCN(C)C(C)(F)OCCl>>C=C(OCCl)N(C)CC.F  +22  34
N/C=C/C#CC#CNCF>>C=NC#CC#C/C=C/N.F  +13  52
C=CC(F)C(=C)F>>C=C=CC(=C)F.F  +19  73